Calculated reactions (gas phase, electronic energies; closed-shell steps only)

OB(O)[CH:3]1SC[S:1][CH2:2]1 → OB(O)[C:3](SC[SH:1])=[CH2:2] (rearrangement): broken S1–C2, C3–H4; formed S1–H4; activation energy 67.5 ± 0.6 kcal/mol, energy change +15.7 ± 0.6 kcal/mol

OB(O)C1C[S:2][CH2:1][S:3]1 → OB(O)C1C[S:2][S+:3]1[CH2-:1] ([1,2] shift of a group): broken C1–S2; formed S2–S3; activation energy 69.9 ± 2.1 kcal/mol, energy change +40.2 ± 0.6 kcal/mol

OB(O)[CH:2]1[CH2:1]SC[S:3]1 → O[B-](O)=[CH:2]/[CH:1]=[S+]\C[SH:3] (rearrangement): broken C1–H4, C2–S3; formed S3–H4; activation energy 74.5 ± 0.6 kcal/mol, energy change +14.9 ± 0.6 kcal/mol